Partners for O=C(O)c1ccco1: lowest computed barriers found (electronic energies, gas phase; reactants and products apart; from a machine-learned potential)

| partner | products | barrier (kJ/mol) | reaction energy (kJ/mol) |
|---|---|---|---|
| N,N-dimethylvinylamine | CC(OC(=O)c1ccco1)N(C)C | 35 ± 4 | -59 ± 4 |
| methylborane | CBC1(C(=O)O)CC=CO1 | 35 ± 3 | -56 ± 3 |
| phosphaethene | O=C(O)[C@@]12C=C[C@@H](CP1)O2 | 45 ± 3 | -73 ± 3 |
| nitrone | CN(O)COC(=O)c1ccco1 | 60 ± 4 | -52 ± 4 |
| performic acid | O=C(OC(O)OO)c1ccco1 | 71 ± 2 | +7 ± 2 |
| cyclopentadiene | O=C(O)[C@@]12C=C[C@@H](O1)[C@@H]1CC=C[C@@H]12 | 82 ± 2 | -31 ± 2 |
| formonitrile oxide | O=C(O)c1cc(/C=N\O)co1 | 106 ± 3 | -156 ± 3 |
| 1-methoxybutadiene | CO[C@@H]1C=CC[C@H]2C=CO[C@]21C(=O)O | 112 ± 2 | -78 ± 2 |
| isoprene | C=C[C@@]1(C)C[C@]2(C(=O)O)C=C[C@H]1O2 | 114 ± 2 | -22 ± 2 |
| boron trifluoride | O=C(F)c1ccco1.OB(F)F | 131 ± 4 | +72 ± 4 |
| vinyl alcohol | O=CCC1CC=C(C(=O)O)O1 | 142 ± 2 | -55 ± 2 |
| hydrogen fluoride | OC(O)(F)c1ccco1 | 145 ± 3 | +23 ± 3 |
| silane | O=C(O)C1([SiH3])C=CCO1 | 163 ± 3 | -17 ± 3 |
| methanethiol | CS[C@@H]1C=C[C@@H](C(=O)O)O1 | 165 ± 3 | -6 ± 3 |
| methanol | COC(O)(O)c1ccco1 | 178 ± 2 | +11 ± 2 |
| phosphine | O=C(O)C1(P)C=CCO1 | 182 ± 3 | +2 ± 3 |